Calculated reactions, lowest barriers found (electronic energies, gas phase; products apart; closed-shell steps only; machine-learned potential)

Reactant: CCC[C@H](Cl)O[C@H](C)NS
Product: CC/C=C/OC(C)NS.Cl
Barrier: 47.2 ± 0.7 kcal/mol
Reaction energy: 22.9 ± 0.7 kcal/mol

Reactant: CCC[C@H](Cl)O[C@H](C)NS
Product: CCCC(Cl)O/C(C)=[NH+]/[S-].[H][H]
Barrier: 55.1 ± 0.7 kcal/mol
Reaction energy: 33.6 ± 0.7 kcal/mol

Reactant: CCC[C@H](Cl)O[C@H](C)NS
Product: C/C=N/S.CCCC(O)Cl
Barrier: 59.1 ± 0.7 kcal/mol
Reaction energy: 14.6 ± 0.7 kcal/mol

Reactant: CCC[C@H](Cl)O[C@H](C)NS
Product: CC[C@H](Cl)CO[C@H](C)NS
Barrier: 112.9 ± 0.8 kcal/mol
Reaction energy: 4.3 ± 0.7 kcal/mol

Reactant: CCC(O)OC(=S)N(C)NC
Product: C=N.CCC(O)O/C(S)=N/C
Barrier: 58.8 ± 0.8 kcal/mol
Reaction energy: 10.7 ± 0.8 kcal/mol

Reactant: CCC(O)OC(=S)N(C)NC
Product: CCC(O)OC1(S)N(C)N1C
Barrier: 73.0 ± 0.8 kcal/mol
Reaction energy: 33.8 ± 0.8 kcal/mol

Reactant: C=CO/C=C(/C)C=N
Product: C=CN/C=C(/C)C=O
Barrier: 33.9 ± 0.6 kcal/mol
Reaction energy: -19.7 ± 0.6 kcal/mol

Reactant: C=CO/C=C(/C)C=N
Product: C=C.CC(=C=N)C=O
Barrier: 70.3 ± 2.1 kcal/mol
Reaction energy: 13.3 ± 0.6 kcal/mol